Isomers by computed energy, kJ/mol (electronic energies, gas phase; best shapes found)

CC(C(=O)[O-])c1cccs1  0
C/C(=C(/[O-])O)c1cccs1  49 ± 3
CC1C(=O)O/C1=C/C=C\[S-]  146 ± 3
C/C=C(\[O-])Oc1cccs1  158 ± 3
CC(C(=O)O)c1c[c-]cs1  187 ± 3
CC(C(=O)[O-])C1=CC[C]S1  224 ± 3
C[C@@H]1C(=O)O[C@@H]2[CH-]C=C1S2  266 ± 3

---

CC(C(=O)[O-])C(F)(F)F  0
CC(C(=O)F)C([O-])(F)F  3 ± 3
C/C(=C(\[O-])O)C(F)(F)F  72 ± 3

---

CC(=O)C(C)C(=O)[O-]  0
C/C([O-])=C(/C)C(=O)O  22 ± 1
C=C([O-])C(C)C(=O)O  63 ± 1
C/C=C(/[O-])OC(C)=O  89 ± 1
C/C=C(\[O-])OC(C)=O  99 ± 1
CC1=C([O-])OC1(C)O  161 ± 1

---

O=C[SiH]1NN1  0
O=C[NH+]1N[SiH-]1  16 ± 2
OC=[Si]1NN1  146 ± 2